Calculated relative energies of isomers, kcal/mol (electronic energies, gas phase; best shapes found; from a machine-learned potential, ±0.6 kcal/mol)

C=C(C)C(C)CC#N  0.0
C=C1CC(=N)CC1C  2.0
C[C@H]1[C@H](C#N)C1(C)C  3.5
C=C(C)C(C)C=C=N  27.2
C=C=NC/C(C)=C/C  31.1
C=C=NC/C(C)=C\C  31.6